Computed reactions, easiest found (gas phase, no zero-point energy; relative to separate molecules; products apart, ions in contact; closed-shell steps only; machine-learned potential)

Reactions of CNC(=O)NC.CNCSN=O

| product | barrier (kcal/mol) | reaction energy (kcal/mol) | kind |
|---|---|---|---|
| CNC(O)(NC)N(C)CSN=O | 49.3 ± 0.8 | 14.9 ± 0.8 | addition |
| CNC(O)(CNCSN=O)NC | 82.7 ± 0.9 | 11.8 ± 0.8 | addition |


Reactions of C=C=C=C(NC)C(C)=O

| product | barrier (kcal/mol) | reaction energy (kcal/mol) | kind |
|---|---|---|---|
| C=C=C/C(=[NH+]/C)C(=C)[O-] | 54.1 ± 0.6 | 26.4 ± 0.6 | [1,4] hydrogen shift |
| C=C([O-])/C(C#CC)=[NH+]\C | 62.4 ± 0.7 | 25.4 ± 0.6 | [1,6] hydrogen shift |


Reactions of CC/C=C/C(OCOC)=[O+]/C

| product | barrier (kcal/mol) | reaction energy (kcal/mol) | kind |
|---|---|---|---|
| C=O.C=O.CC/C=C/C=[O+]/C | 55.4 ± 0.4 | 33.3 ± 0.4 |  |
| C.CC/C=C/C(OC=O)=[O+]/C | 84.9 ± 0.5 | 4.7 ± 0.4 | loss of methane |


Reactions of O=CC1([SiH3])CN1

| product | barrier (kcal/mol) | reaction energy (kcal/mol) | kind |
|---|---|---|---|
| [O-]/C=C1\C[NH+]1[SiH3] | 28.4 ± 0.4 | 27.0 ± 0.4 | [1,2] shift of a group |
| [SiH3]C1=COCN1 | 37.4 ± 0.4 | -8.2 ± 0.4 | [1,3] shift of a group |
| N=CC([SiH3])C=O | 55.3 ± 2.0 | -15.5 ± 0.4 |  |
| N=C/C([SiH3])=C\O | 56.6 ± 2.0 | -21.6 ± 0.4 |  |
| NCC([SiH3])=C=O | 58.5 ± 2.1 | -17.2 ± 0.4 |  |
| O=CC1CN[SiH2]1 | 77.2 ± 2.1 | -30.4 ± 0.4 |  |


Reactions of CC#CC1=CNNC1N

| product | barrier (kcal/mol) | reaction energy (kcal/mol) | kind |
|---|---|---|---|
| CC#Cc1cn[nH]c1.N | 43.0 ± 0.6 | -19.9 ± 0.6 | loss of ammonia |
| CC#CC1=C[N-][NH2+]C1N | 51.1 ± 0.6 | 20.0 ± 0.6 | [1,2] hydrogen shift |
| CC=C=C=CNNC=N | 60.7 ± 0.6 | 18.4 ± 0.6 |  |
| CC=C=C1C=NNC1N | 87.6 ± 0.6 | -8.7 ± 0.6 | [1,5] hydrogen shift |


Reactions of C=C(O)/N=C(/C)N

| product | barrier (kcal/mol) | reaction energy (kcal/mol) | kind |
|---|---|---|---|
| CC(=N)/N=C(\C)O | 22.5 ± 0.5 | -6.4 ± 0.5 | [1,5] hydrogen shift |
| C=C([O-])NC(C)=[NH2+] | 36.6 ± 0.5 | 7.8 ± 0.5 | [1,3] hydrogen shift |
| C=C=NC(C)=N.O | 41.4 ± 0.5 | 30.8 ± 0.5 | loss of water |


Reactions of COCN(C)N

| product | barrier (kcal/mol) | reaction energy (kcal/mol) | kind |
|---|---|---|---|
| CNN(C)CO | 102.5 ± 0.4 | -6.2 ± 0.4 |  |


Reactions of CC1(F)CPCOC1=S

| product | barrier (kcal/mol) | reaction energy (kcal/mol) | kind |
|---|---|---|---|
| C=PCC(C)(F)C(=O)S | 41.9 ± 0.6 | 0.2 ± 0.6 |  |
| C=PCO/C(S)=C(/C)F | 55.1 ± 0.6 | 33.6 ± 0.6 |  |
| C=C1CPCOC1=S.F | 57.1 ± 0.7 | 15.4 ± 0.6 | loss of hydrogen fluoride |
| CC1=CPCOC1=S.F | 61.7 ± 0.7 | 9.4 ± 0.6 | loss of hydrogen fluoride |
| C[C@@]1(F)CP2CO[C@@]21S | 66.0 ± 0.6 | 18.2 ± 0.6 |  |
| C[C@@]1(F)CP2CO[C@]21S | 66.5 ± 0.6 | 17.6 ± 0.6 |  |
| CC(F)(C=S)CPC=O | 71.7 ± 2.1 | 12.2 ± 0.6 |  |
| C=PCC(C)(F)C(O)=S | 72.6 ± 0.7 | 4.4 ± 0.6 |  |